[1,5] hydrogen shift, calculated reaction energy (gas phase, no zero-point energy; closed-shell steps only; from a machine-learned potential, ±0.6 kcal/mol)

(reaction energy; kcal/mol)
C=CC(=O)/C(S)=C\S → C=C/C(O)=C(\S)C=S: -5.0
CN/C(C)=C\C(C)=O → C/N=C(C)/C=C(/C)O: 5.3
C/C=C(/N[C@H](C)S)[C@H]1CN1 → CC/C(=[NH+]\[C@H](C)[S-])[C@H]1CN1: 16.0
C=C(CN)/C(=N\C)OC → C=N/C(OC)=C(\C)CN: 8.0
N#COC1=C(C(=N)O)C1 → N#COC1=CC/1=C(\N)O: 24.7
CCC#C/N=C(\C)Br → CC=C=C=NC(C)Br: 5.6